Calculated reactions (gas phase, no zero-point energy; products apart)

CS[C:1]1(CBr)CN[S:2]1 → C/[S+]=[C:1](\CBr)CN[S-:2] (ring opening): broken C1–S2; energy change 20.8 ± 2.1 kcal/mol; barrier 26.6 ± 2.1 kcal/mol

C[S:1][C:2]1([CH2:3]Br)CNS1 → Br/[CH:3]=[C:2]1\CNS1.C[SH:1] (loss of methanethiol): broken S1–C2, C3–H4; formed S1–H4; energy change 24.8 ± 0.6 kcal/mol; barrier 65.0 ± 2.1 kcal/mol

* * *

CP[C@@:1](C)([NH:2][OH:3])[Si@:4]1(C)CN1C → CN1C[Si:4]1(C)[OH:3].CP[C:1](C)=[NH:2] (fragmentation): broken C1–Si4, N2–O3; formed O3–Si4; energy change -53.1 ± 0.8 kcal/mol; barrier 24.7 ± 0.8 kcal/mol

CP[C@@](C)(NO)[Si@:1]1(C)C[N:2]1[CH3:3] → CP[C@@](C)(NO)[Si@H:1](C)C[N:2]=[CH2:3] (rearrangement): broken Si1–N2, C3–H4; formed Si1–H4; energy change -4.0 ± 0.8 kcal/mol; barrier 61.4 ± 0.8 kcal/mol

* * *

CCC(C)/C(C)=C(\Cl)C(=[NH:1])[OH:2] → CCC(C)/C(C)=C(\Cl)C([NH2:1])=[O:2] ([1,3] hydrogen shift): broken O2–H3; formed N1–H3; energy change -12.5 ± 0.8 kcal/mol; barrier 35.3 ± 0.8 kcal/mol

CC[CH:1](C)/C(C)=C(\Cl)C(O)=[NH:2] → CC/[C:1](C)=C(C)/C(Cl)=C(/O)[NH2:2] ([1,5] hydrogen shift): broken C1–H3; formed N2–H3; energy change 4.6 ± 0.8 kcal/mol; barrier 68.6 ± 0.8 kcal/mol

CC[CH:1]([CH3:2])/[C:3](C)=C(\Cl)C(=N)O → C/[CH:3]=C(/Cl)C(=N)O.CC[CH:1]=[CH2:2] (fragmentation): broken C1–C3, C2–H4; formed C3–H4; energy change 26.4 ± 0.8 kcal/mol; barrier 83.4 ± 2.1 kcal/mol